Loss of water, calculated (gas phase, no zero-point energy; products apart; closed-shell steps only)

(reaction energy, barrier; kcal/mol)
CC#CCS/C(C)=C/C(=O)O → C=C(C=C=O)SCC#CC.O: 36.5 ± 0.8, 58.8 ± 0.8
C[C@@H]1ON[C@@]1(N)O → CC1ON=C1N.O: 7.9 ± 0.5, 53.0 ± 0.5
CCC(C)(O)OCON → C=C(CC)OCON.O: 17.1 ± 0.6, 67.6 ± 0.6
O[C@@H]1C=C[C@@H](S)C1 → O.SC1=CC=CC1: 6.8 ± 0.5, 62.2 ± 0.5
COC/C(C)=C(/OC)C(O)O → COC/C(C)=C(\C=O)OC.O: 8.9 ± 0.4, 47.7 ± 0.4
N[C@@]1(Cl)CO[C@H](O)CO1 → NC1(Cl)COC=CO1.O: 17.0 ± 0.6, 76.5 ± 0.7
CCN(O)C(C)C(=N)CON → C/C=N/C(C)C(=N)CON.O: -25.9 ± 0.8, 64.6 ± 0.8
CC(O)(O)C1=CCON1 → CC(=O)C1=CCON1.O: 7.0 ± 0.6, 46.1 ± 0.6
COC/C(C)=C(/OC)C(O)O → CO/C=C(C)/C(=C/O)OC.O: 13.9 ± 0.4, 79.3 ± 0.4
CC/C=C\C(O)CCC → C/C=C/C=C/CCC.O: 6.0 ± 0.4, 64.3 ± 0.4
N=C1CCC(CO)=C1N → C=C1CCC(=N)C1=N.O: 16.8 ± 0.6, 65.0 ± 0.6
C=C(C)CC(C)=C(O)O → C=C(C)CC(C)=C=O.O: 14.9 ± 0.4, 46.9 ± 0.4
C[C@H]([C@@H]1SCC1=N)[C@@H](N)O → C[C@@H](C=N)[C@@H]1SCC1=N.O: 14.8 ± 0.7, 55.8 ± 0.7
C/C(=C/CO)NO → C=C/C(C)=N/O.O: -4.5 ± 0.5, 33.7 ± 0.5
C[C@@H](CP)[C@@H](N)CO → C=C(N)C(C)CP.O: 5.9 ± 0.6, 75.1 ± 0.6